Isomers, calculated energies in kJ/mol (gas phase, no zero-point energy; best shapes found; ±3 kJ/mol)

isomer,energy
CC(C)=C1CSCC1N,0
C=C(C)C(=C)C(N)CS,67
C=C(C(C)C)C(N)C=S,84

isomer,energy
N[C@@H]1O[C@H]2CC=N[C@@H]1O2,0
N[C@@H]1OC=CC=N[C@@H]1O,38
N=C[C@@H]1N=CC[C@H](O)O1,39
C=C/N=C\C(N)OC=O,61